[R]CC(=O)F with methylamine: calculated barriers for 5 substituents R (gas phase, no zero-point energy; reactants and products apart; closed-shell steps only; lowest routes found; from a machine-learned potential, ±3 kJ/mol)

R = propargyl: C#CCCC(=O)F.CN → C#CCC.CNC(=O)F

| R | barrier (kJ/mol) | reaction energy (kJ/mol) |
|---|---|---|
| propargyl | 293 | -47 |
| dimethylamino | 293 | -50 |
| 2-hydroxyethyl | 298 | -39 |
| ethyl | 304 | -42 |
| 2-oxopropyl | 308 | -41 |